[3,3] sigmatropic shift, calculated (gas phase, electronic energies; closed-shell steps only)

(barrier; kcal/mol)
- C=CSC1C=CCC1 → S=CCC1C=CCC1: 32.2 ± 0.6
- C#CC1CCN=NC1 → C=NN1C=C=CCC1: 56.3 ± 0.6
- O=C1C[C@@H]2C(=C=S)[C@H]12 → C=C1OC(=S)C2=CC12: 57.6 ± 2.1
- C=CC1(C)OC=C(/N=C\S)O1 → CC1=CCC(C(=O)/N=C\S)O1: 42.0 ± 0.8
- C=C(C)C(C)OC(=O)CO → C/C=C(/C)COC(=O)CO: 44.3 ± 0.4
- C=C1SCN=C1CO → C=NC1(CO)CC1=S: 65.3 ± 0.6